[R]CN=C=N with methyl vinyl ether (addition): computed barriers against R (gas phase, electronic energies; relative to separate molecules; lowest routes found; ±0.03 eV)

R = hydroxy: C=COC.N=C=NCO → COC(C)N=C=NCO

barrier, reaction energy (eV)
hydroxy: 1.59, -0.90
methylthio: 1.64, -0.87
propargyl: 1.72, -0.91
cyanomethyl: 1.75, -0.93
methyl: 1.77, -0.92
H: 1.87, -0.87
dihydroxyboryl: 2.01, -0.88